Addition, calculated reaction energy and barrier (electronic energies, gas phase; relative to separate molecules; closed-shell steps only; machine-learned potential, ±0.8 kcal/mol)

(reaction energy, barrier; kcal/mol)
C=C=C(Br)PS.FC1=NOCN1 → C=C(/C(Br)=P/S)N1OCNC1F: -32.9, 30.7
CC#C[SiH2]O.CP1C=NN1 → C=C=C([SiH2]O)C1NNP1C: -8.6, 34.7
C#CC(=S)N=C.O[C@@H]1C[C@]12CN2 → C#C[C@](S)(N=C)O[C@@H]1C[C@]12CN2: -8.1, 34.9
CC(C)/C=C/P.NSSCNO → CC(C)C(CP)N(O)CSSN: -20.4, 54.0
C/C=C/C1C=C1.C[C@@H](F)[C@@H](N)F → CC[C@@H](N[C@@H](F)[C@@H](C)F)C1C=C1: -15.0, 66.3
C/C(O)=C/CF.COCC=O → COCC(=O)C(C)(O)CCF: -27.1, 76.9